Computed reactions, easiest found (gas phase, electronic energies; reactants and products apart; closed-shell steps only; machine-learned potential)

CC(=C=C=O)N(C)N
1. CN1NC1(C)C=C=O; Ea = 61.1 ± 0.6 kcal/mol; ΔE = 5.4 ± 0.6 kcal/mol
2. C=NN.CC#CC=O; Ea = 64.9 ± 0.6 kcal/mol; ΔE = 29.1 ± 0.6 kcal/mol
3. CC(=C=O)/C(C)=N/N; Ea = 67.6 ± 0.6 kcal/mol; ΔE = -17.4 ± 0.6 kcal/mol  ([1,3] shift of a group)
4. C=C(C#CO)N(C)N; Ea = 79.7 ± 0.6 kcal/mol; ΔE = 32.4 ± 0.6 kcal/mol  ([1,5] hydrogen shift)
5. C=NC(C)=C=C=O.N; Ea = 83.5 ± 0.6 kcal/mol; ΔE = 2.6 ± 0.6 kcal/mol  (loss of ammonia)

* * *

CC(=O)SC#CC(=O)Br
1. CC(=O)SC(Br)=C=C=O; Ea = 40.2 ± 0.6 kcal/mol; ΔE = 6.2 ± 0.6 kcal/mol  ([1,3] shift of a group)
2. C=C=O.O=C(Br)C=C=S; Ea = 42.8 ± 0.6 kcal/mol; ΔE = 11.7 ± 0.6 kcal/mol  (loss of ketene)
3. CC(=S)OC#CC(=O)Br; Ea = 43.8 ± 0.6 kcal/mol; ΔE = 23.6 ± 0.6 kcal/mol  ([1,3] shift of a group)
4. C=C(O)SC#CC(=O)Br; Ea = 73.9 ± 0.6 kcal/mol; ΔE = 18.3 ± 0.6 kcal/mol  ([1,3] hydrogen shift)

* * *

C=C(S)C(CCC)NNC
1. CCCC(NNC)C(C)=S; Ea = 57.0 ± 0.7 kcal/mol; ΔE = -3.8 ± 0.7 kcal/mol  ([1,3] hydrogen shift)
2. C=CC.CNN/C=C(\C)S; Ea = 60.5 ± 0.7 kcal/mol; ΔE = 22.4 ± 0.7 kcal/mol  (loss of propene)
3. C=C(S)C(=N)CCC.CN; Ea = 63.7 ± 0.7 kcal/mol; ΔE = -11.6 ± 0.7 kcal/mol  (loss of methylamine)
4. CCC[C@@H]1NN(C)[C@]1(C)S; Ea = 64.9 ± 0.7 kcal/mol; ΔE = 0.9 ± 0.7 kcal/mol
5. C=C(S)C(N)CCC.C=N; Ea = 71.0 ± 0.7 kcal/mol; ΔE = -4.7 ± 0.7 kcal/mol
6. C=CS.CCC/C=N\NC; Ea = 79.0 ± 0.7 kcal/mol; ΔE = 15.9 ± 0.7 kcal/mol

* * *

NN1C/C1=C\P
1. C/C(C=P)=N/N; Ea = 26.2 ± 2.0 kcal/mol; ΔE = -37.5 ± 0.4 kcal/mol
2. N.P/C=C1C=N\1; Ea = 57.6 ± 0.4 kcal/mol; ΔE = -1.5 ± 0.4 kcal/mol  (loss of ammonia)

* * *

C=CC/N=C/C.OC1CNO1
1. C/C=N/CCCOC1CNO1; Ea = 52.3 ± 0.8 kcal/mol; ΔE = -16.3 ± 0.8 kcal/mol  (addition)

* * *

OC1=CCCOC1
1. C=CC(=C)O.C=O; Ea = 54.9 ± 0.4 kcal/mol; ΔE = 28.0 ± 0.3 kcal/mol  (retro-[4+2] cycloaddition)
2. O=C1CCCOC1; Ea = 60.9 ± 0.3 kcal/mol; ΔE = -8.4 ± 0.3 kcal/mol  ([1,3] hydrogen shift)
3. C=C(O)CCC=O; Ea = 74.5 ± 0.3 kcal/mol; ΔE = -3.0 ± 0.3 kcal/mol
4. C=C/C=C(/O)CO; Ea = 77.4 ± 0.3 kcal/mol; ΔE = 7.9 ± 0.3 kcal/mol
5. C1#CCOCC1.O; Ea = 88.9 ± 0.3 kcal/mol; ΔE = 66.5 ± 0.3 kcal/mol  (loss of water)
6. CC1C=C(O)CO1; Ea = 89.4 ± 0.4 kcal/mol; ΔE = 1.2 ± 0.3 kcal/mol
7. COCCC=C=O; Ea = 93.3 ± 0.3 kcal/mol; ΔE = 15.2 ± 0.3 kcal/mol

* * *

C=C=NC(=O)/C(O)=C(/C)CC
1. CCC(C)(CC#N)C(O)=C=O; Ea = 41.0 ± 0.8 kcal/mol; ΔE = -4.5 ± 0.8 kcal/mol  ([3,3] sigmatropic shift)
2. CC/C(C)=C1/OCC=NC1=O; Ea = 96.7 ± 0.9 kcal/mol; ΔE = -8.8 ± 0.8 kcal/mol

* * *

NC1=CNC1O.O=C1CP1Br
1. NC1=CNC1OC(=O)CPBr; Ea = 18.6 ± 0.8 kcal/mol; ΔE = -45.9 ± 0.8 kcal/mol
2. N[C@@]1(O[C@@H]2CP2Br)C=N[C@H]1O; Ea = 25.0 ± 0.8 kcal/mol; ΔE = -27.4 ± 0.8 kcal/mol  (addition)